Calculated reactions, lowest barriers found (gas phase, no zero-point energy; products apart; closed-shell steps only)

Reactant: C=C(O)C(NCC)C(=S)OC
Product: CCNC(C(C)=O)C(=S)OC
Barrier: 251 ± 3 kJ/mol
Reaction energy: -51 ± 3 kJ/mol

Reactant: C=C(O)C(NCC)C(=S)OC
Product: C=C(O)C(C=S)NCC.C=O
Barrier: 337 ± 3 kJ/mol
Reaction energy: 107 ± 3 kJ/mol

Reactant: COCC1CCOC1
Product: C=CC(CO)COC
Barrier: 357 ± 1 kJ/mol
Reaction energy: 43 ± 1 kJ/mol

Reactant: COCC1CCOC1
Product: C=C(CCO)COC
Barrier: 363 ± 1 kJ/mol
Reaction energy: 28 ± 1 kJ/mol

Reactant: COCC1CCOC1
Product: C1=CCOC1.COC
Barrier: 366 ± 8 kJ/mol
Reaction energy: 112 ± 1 kJ/mol

Reactant: COCC1CCOC1
Product: C=O.CC1CCOC1
Barrier: 374 ± 8 kJ/mol
Reaction energy: 40 ± 1 kJ/mol